Calculated reaction energies (electronic energies, gas phase; reactants and products apart; closed-shell steps only)

{"reactant": "CC(=S)C(C)(CO)C(C)(C)F", "reactions_kcal_mol": [{"product": "C/C(S)=C(\\C)C(C)(C)F.C=O", "reaction_energy": 25.3, "error": 0.8, "type": "loss of formaldehyde"}, {"product": "C/C(S)=C(/C)CO.C=C(C)F", "reaction_energy": 28.9, "error": 0.8}, {"product": "C=C(C)C(C)(CO)C(C)=S.F", "reaction_energy": 16.4, "error": 0.8, "type": "loss of hydrogen fluoride"}, {"product": "C=C(CO)C(C)(C)F.CC=S", "reaction_energy": 28.3, "error": 0.8}, {"product": "C=O.CC(=S)C(C)C(C)(C)F", "reaction_energy": 19.1, "error": 0.8, "type": "loss of formaldehyde"}]}


{"reactant": "CCC(Cl)OCSC", "reactions_kcal_mol": [{"product": "C/C=C/OCSC.Cl", "reaction_energy": 21.5, "error": 0.6, "type": "loss of hydrogen chloride"}, {"product": "CCC=O.CSCCl", "reaction_energy": 10.2, "error": 0.6}, {"product": "C=S.CCC(Cl)OC", "reaction_energy": 27.6, "error": 0.6}, {"product": "C/C=C/Cl.CSCO", "reaction_energy": 20.3, "error": 0.6}, {"product": "CCSOC(Cl)CC", "reaction_energy": 6.8, "error": 0.6}, {"product": "CSCOCC(C)Cl", "reaction_energy": 4.4, "error": 0.6}]}


{"reactant": "C=COC(/C=C/CF)P(C)C", "reactions_kcal_mol": [{"product": "CP(C)/C=C\\C(CF)CC=O", "reaction_energy": -19.6, "error": 0.8, "type": "[3,3] sigmatropic shift"}, {"product": "CP(C)/C=C/C(CF)CC=O", "reaction_energy": -18.2, "error": 0.8, "type": "[3,3] sigmatropic shift"}, {"product": "C=C=O.CP(C)/C=C/CCF", "reaction_energy": 2.3, "error": 0.8, "type": "loss of ketene"}, {"product": "C/C=[O+]\\[C-](/C=C/CF)P(C)C", "reaction_energy": 38.2, "error": 0.8, "type": "[1,4] hydrogen shift"}, {"product": "C=C/C=C(\\OC=C)P(C)C.F", "reaction_energy": 5.2, "error": 0.8, "type": "loss of hydrogen fluoride"}]}


{"reactant": "C=C=CN(C)SCOC", "reactions_kcal_mol": [{"product": "C=C/C=N\\C.COC=S", "reaction_energy": -16.4, "error": 0.6}]}


{"reactant": "N=C=NOC(=O)O", "reactions_kcal_mol": [{"product": "N=C=NO.O=C=O", "reaction_energy": -6.8, "error": 0.5, "type": "loss of carbon dioxide"}, {"product": "N=C1OC2(O)ON12", "reaction_energy": 33.2, "error": 0.5}]}


{"reactant": "CCC1=C(C)N1C", "reactions_kcal_mol": [{"product": "C=C=C(CC)NC", "reaction_energy": -31.1, "error": 0.5}]}


{"reactant": "C#C/C=C/C(Cl)OC=C", "reactions_kcal_mol": [{"product": "C#CC(/C=C/Cl)CC=O", "reaction_energy": -11.9, "error": 0.6, "type": "[3,3] sigmatropic shift"}, {"product": "C=CO/C=C/C=C=CCl", "reaction_energy": 0.4, "error": 0.6, "type": "[1,5] shift of a group"}, {"product": "C#CC=C=COC=C.Cl", "reaction_energy": 34.1, "error": 0.6, "type": "loss of hydrogen chloride"}, {"product": "C#C/C=C/C(=O)Cl.C=C", "reaction_energy": -1.2, "error": 0.6, "type": "loss of ethylene"}, {"product": "C#CC1=C[C@H](Cl)O[C@@H]1C", "reaction_energy": -23.6, "error": 0.6}]}


{"reactant": "S=NC1=C2NCC2(Br)CC1", "reactions_kcal_mol": [{"product": "S/N=C1/CCC2(Br)CN=C12", "reaction_energy": -8.7, "error": 2.1, "type": "[1,5] hydrogen shift"}, {"product": "C=NC1=C(Br)CC/C1=N/S", "reaction_energy": -27.4, "error": 2.1}, {"product": "Br[C@]12CCC3=NSN[C@@]31C2", "reaction_energy": -26.3, "error": 2.1}, {"product": "BrS/N=C1\\CCC2=C1NC2", "reaction_energy": -7.9, "error": 2.1, "type": "[1,5] shift of a group"}, {"product": "S/N=C1\\C[C@H]2[C@]3(Br)CN[C@]123", "reaction_energy": 17.3, "error": 2.1}, {"product": "S/N=C1\\CC[C@]2(Br)[C@H]3N[C@]132", "reaction_energy": 15.2, "error": 2.1}]}


{"reactant": "C=CC(C)(C)OC(=C)S", "reactions_kcal_mol": [{"product": "CC(C)=CCCC(=O)S", "reaction_energy": -30.9, "error": 0.6, "type": "[3,3] sigmatropic shift"}, {"product": "C=CC(=C)C.CC(=O)S", "reaction_energy": -9.4, "error": 0.6}, {"product": "CC1(C)CCCC(=S)O1", "reaction_energy": -36.1, "error": 0.6}, {"product": "C=C=C(C)C.CC(=O)S", "reaction_energy": 3.8, "error": 0.6}]}


{"reactant": "CC(C)C(=C=C=N)C(C)ON", "reactions_kcal_mol": [{"product": "CC(C)/C(=C\\C#N)C(C)ON", "reaction_energy": -37.4, "error": 0.8}]}


{"reactant": "CC/C(F)=C\\S.NOC(=S)Br", "reactions_kcal_mol": [{"product": "CC[C@](F)(C=S)[C@](S)(Br)ON", "reaction_energy": -9.8, "error": 0.8, "type": "addition"}]}


{"reactant": "C#CC/C=C/COC=C", "reactions_kcal_mol": [{"product": "C#CCC(C=C)CC=O", "reaction_energy": -15.9, "error": 0.4, "type": "[3,3] sigmatropic shift"}, {"product": "C=CO/C=C/C1CC1=C", "reaction_energy": 3.1, "error": 0.4}, {"product": "C#CCOC=C.C=C=C", "reaction_energy": 38.7, "error": 0.4}, {"product": "C=COC/C=C/C1C=C1", "reaction_energy": 18.4, "error": 0.4}]}